Lowest calculated barriers found (gas phase, electronic energies; products apart, ions in contact; closed-shell steps only; from a machine-learned potential)

reaction, barrier, reaction energy (kJ/mol)
C/C=C(\C)C(O)N(C)CC>>C/C=C(\C)C=O.CCNC,144 ± 3,27 ± 3
C/C=C(\C)C(O)N(C)CC>>CCN(C)[C@H]1O[C@@]1(C)CC,272 ± 3,26 ± 3
C/C=C(\C)C(O)N(C)CC>>C/C=C(\C)C(O)NC.C=C,292 ± 3,82 ± 3
C/C=C(\C)C(O)N(C)CC>>CCN1C[C@H](C)[C@@H](C)[C@H]1O,299 ± 9,-90 ± 3
C/C=C(\C)C(O)N(C)CC>>CC[C@]1(C)CCN(C)[C@H]1O,388 ± 3,-80 ± 3
COSC(C)F>>C=CSOC.F,227 ± 2,61 ± 2
COSC(C)F>>CC(F)=S.CO,248 ± 2,0 ± 2
COSC(C)F>>COC(C)SF,262 ± 2,17 ± 2
C=NC1N=C[BH-]1[SH+]c1ccco1>>C=NC(BSc1ccco1)N=C,107 ± 4,-134 ± 4
C=NC1N=C[BH-]1[SH+]c1ccco1>>C=[N+]=C[BH-]1C=N1.Sc1ccco1,122 ± 4,94 ± 4
C=NC1N=C[BH-]1[SH+]c1ccco1>>C=NC1N=C[BH-]1[S+]1C2C=COC21,199 ± 4,42 ± 4
C=NC1N=C[BH-]1[SH+]c1ccco1>>C#N.C1=NC[BH-]1[SH+]c1ccco1,201 ± 4,42 ± 4
C=NC1N=C[BH-]1[SH+]c1ccco1>>C=NC1N=C[BH-]1[S+]=C=C/C=C\O,234 ± 4,118 ± 4
C=NC1N=C[BH-]1[SH+]c1ccco1>>C=NC12N=C[BH-]1[SH+]C21C=CCO1,286 ± 4,16 ± 4
COC1=NN=C(F)CN1>>COC1=[NH+][CH-]C(F)=NN1,237 ± 3,162 ± 3
COC1=NN=C(F)CN1>>C[OH+]C1=NCC(F)=N[N-]1,258 ± 3,224 ± 3
COC1=NN=C(F)CN1>>COC1=NCC(F)N=N1,267 ± 3,55 ± 3
COC1=NN=C(F)CN1>>C=C(F)/N=N/C(=N)OC,287 ± 9,93 ± 3
COC1=NN=C(F)CN1>>COC1N=NC(F)=CN1,289 ± 3,92 ± 3
COC1=NN=C(F)CN1>>CN1N=C(F)CNC1=O,295 ± 9,-100 ± 3
COC1=NN=C(F)CN1>>F[C@H]1CN[C@]2(CO2)N=N1,367 ± 3,129 ± 3
CC(N)(CN=S)/N=N/F>>CC(N)(CN=S)[N+]#N.[F-],80 ± 9,-2 ± 9
CC(N)(CN=S)/N=N/F>>C=NS.CC(=N)/N=N/F,98 ± 9,22 ± 9
CC(N)(CN=S)/N=N/F>>C=NSN(F)/N=C(/C)N,110 ± 9,-31 ± 9
CC(N)(CN=S)/N=N/F>>C=C(N)/N=N/F.C=NS,148 ± 9,34 ± 9
CC(N)(CN=S)/N=N/F>>CC1(N)C=NSN(F)N1,199 ± 9,-60 ± 9
CC(N)(CN=S)/N=N/F>>CC1(N)C=NSN1NF,202 ± 9,-59 ± 9
CCCC/C(NCS)=C(/O)Cl>>CCCC/C(=[NH+]\C[S-])C(O)Cl,146 ± 3,77 ± 3
CCCC/C(NCS)=C(/O)Cl>>CCCC/C([NH2+]C[S-])=C(/O)Cl,146 ± 3,103 ± 3
CCCC/C(NCS)=C(/O)Cl>>C=N/C(CCCC)=C(\O)Cl.S,189 ± 3,54 ± 3
CCC1=C(C)OC(N)N1>>CC/C(NC=N)=C(\C)O,92 ± 3,-4 ± 3
CCC1=C(C)OC(N)N1>>CCc1ncoc1C.N,212 ± 3,-22 ± 3
CCC1=C(C)OC(N)N1>>CCC(=N)C(C)OC=N,270 ± 3,17 ± 3
CCC1=C(C)OC(N)N1>>CCC1=[NH+][C-](N)OC1C,276 ± 3,164 ± 3
OCCCC=C=CC(F)F>>FC(F)/C=C\C1CCCO1,219 ± 3,-86 ± 3
OCCCC=C=CC(F)F>>FC(F)/C=C1\CCCCO1,242 ± 3,-113 ± 3
OCCCC=C=CC(F)F>>C#CCC(F)F.C=CCO,244 ± 3,108 ± 3
OCCCC=C=CC(F)F>>C=CCC=C=CC(F)F.O,298 ± 3,51 ± 3
OCCCC=C=CC(F)F>>F.OCCCC#C/C=C\F,303 ± 3,69 ± 3